Computed barriers and reaction energies (electronic energies, gas phase)

reactant: N#CC[C@@H]1[C@H:1]2C=C[C@@H:2]12
product: N#CCC1[CH:1]=CC=[CH:2]1
bonds: broken C1–C2
reaction energy: -46 ± 1 kcal/mol
barrier: 29 ± 2 kcal/mol

reactant: N#CC[C@@H:2]1[C@@H:1]2[C@H:3]1C=[CH:4]2
product: N#CC[C:2]1=[CH:1][CH2:4]C=[CH:3]1
bonds: broken C1–C3, C2–H5; formed C4–H5
reaction energy: -47 ± 1 kcal/mol
barrier: 71 ± 1 kcal/mol

reactant: N#C[CH2:3][C@H:2]1[C@@H]2C=C[C@@H:1]21
product: N#C/[CH:3]=[CH:2]\C1C=C[CH2:1]1
bonds: broken C1–C2, C3–H4; formed C1–H4
reaction energy: -19 ± 1 kcal/mol
barrier: 73 ± 1 kcal/mol

reactant: N#CC[C@@H:2]1[C@H:1]2C=C[C@H:3]21
product: N#CC[CH2:2][C:1]1=[CH:3]C=C1
bonds: broken C1–H4, C2–C3; formed C2–H4
reaction energy: 16 ± 1 kcal/mol
barrier: 78 ± 2 kcal/mol

reactant: C([CH2:1][C@H]1[C@@H]2C=C[C@@H]21)#[N:2]
product: C(=[CH:1][C@H]1[C@@H]2C=C[C@@H]21)=[NH:2]
bonds: broken C1–H3; formed N2–H3
reaction energy: 26 ± 1 kcal/mol
barrier: 92 ± 1 kcal/mol